Easiest reactions found, calculated (gas phase, electronic energies; products apart; closed-shell steps only; machine-learned potential)

From CC(=N)Cc1ccccc1
  C=C1C=CC=CC1.CC#N   barrier 60 ± 1 kcal/mol; energy change +38 ± 1 kcal/mol
  CC(=N)[C@H]1[C@H]2C=CC=C[C@H]21   barrier 81 ± 2 kcal/mol; energy change +38 ± 1 kcal/mol
  C.N#CCc1ccccc1   barrier 93 ± 2 kcal/mol; energy change +6 ± 1 kcal/mol
  CC#N.Cc1ccccc1   barrier 96 ± 1 kcal/mol; energy change +6 ± 1 kcal/mol
  CC1=N[C@H]2C=CC=C[C@@H]2C1   barrier 107 ± 1 kcal/mol; energy change +26 ± 1 kcal/mol


From CP(C)CC=N
  C=CN.C=PC   barrier 40 ± 1 kcal/mol; energy change +33 ± 1 kcal/mol
  CP(C)/C=C\N   barrier 63 ± 1 kcal/mol; energy change -1 ± 1 kcal/mol
  CP(C)/C=C/N   barrier 65 ± 1 kcal/mol; energy change 0 ± 1 kcal/mol
  C=C=N.CPC   barrier 73 ± 2 kcal/mol; energy change +34 ± 1 kcal/mol
  CP1CC(N)C1   barrier 94 ± 1 kcal/mol; energy change +5 ± 1 kcal/mol
  C#N.CP(C)C   barrier 101 ± 1 kcal/mol; energy change +8 ± 1 kcal/mol
  CP(C)CC#N.[H][H]   barrier 101 ± 1 kcal/mol; energy change +14 ± 1 kcal/mol


From CC(C)(C)CC(=N)CF
  C=C(C)C.C=C(N)CF   barrier 62 ± 1 kcal/mol; energy change +25 ± 1 kcal/mol
  CC(C)(C)C/C(N)=C\F   barrier 66 ± 1 kcal/mol; energy change +5 ± 1 kcal/mol
  CC(C)(C)/C=C(/N)CF   barrier 90 ± 1 kcal/mol; energy change +7 ± 1 kcal/mol
  CC1(C)CCC(=N)C1.F   barrier 93 ± 1 kcal/mol; energy change -6 ± 1 kcal/mol
  CC(C)(C)CC#N.CF   barrier 103 ± 1 kcal/mol; energy change +5 ± 1 kcal/mol
  CC(C)(C)C.N#CCF   barrier 104 ± 1 kcal/mol; energy change +12 ± 1 kcal/mol


From CS(=O)CC(=N)S(C)=O
  CS(=O)/C([NH-])=C/[S+](C)O   barrier 49 ± 1 kcal/mol; energy change +14 ± 1 kcal/mol
  CS(=O)C#N.[CH2-][S+](C)O   barrier 53 ± 1 kcal/mol; energy change +48 ± 1 kcal/mol
  [CH2-][S+](O)CC(=N)S(C)=O   barrier 55 ± 1 kcal/mol; energy change +31 ± 1 kcal/mol
  [CH2-][S+](O)C(=N)CS(C)=O   barrier 56 ± 1 kcal/mol; energy change +31 ± 1 kcal/mol


From CCC(C)=N
  C/C=C(\C)N   barrier 68 ± 1 kcal/mol; energy change +4 ± 1 kcal/mol
  C=C(N)CC   barrier 68 ± 1 kcal/mol; energy change +4 ± 1 kcal/mol
  CC1(N)CC1   barrier 74 ± 1 kcal/mol; energy change +15 ± 1 kcal/mol
  C=C(C)NC   barrier 98 ± 1 kcal/mol; energy change +9 ± 1 kcal/mol
  C.CCC#N   barrier 99 ± 1 kcal/mol; energy change +3 ± 1 kcal/mol
  CC.CC#N   barrier 100 ± 1 kcal/mol; energy change +5 ± 1 kcal/mol


From CC(=N)C=O
  C[C]NC=O   barrier 59 ± 1 kcal/mol; energy change +32 ± 1 kcal/mol
  C[C]N.[C-]#[O+]   barrier 62 ± 1 kcal/mol; energy change +38 ± 1 kcal/mol
  CC1=NC1O   barrier 88 ± 1 kcal/mol; energy change +27 ± 1 kcal/mol
  C.N#CC=O   barrier 103 ± 1 kcal/mol; energy change +15 ± 1 kcal/mol


From N=C(C=O)Cc1cccs1
  [NH-]C(=C/O)/C=C1\C=CC=[S+]1   barrier 64 ± 2 kcal/mol; energy change +48 ± 2 kcal/mol
  OC1N/C1=C/c1cccs1   barrier 70 ± 2 kcal/mol; energy change +32 ± 1 kcal/mol
  N=C1CC2(C=CCS2)C1=O   barrier 72 ± 1 kcal/mol; energy change +23 ± 1 kcal/mol
  C=C1SC=CC1OC=C=N   barrier 73 ± 1 kcal/mol; energy change +56 ± 1 kcal/mol
  C=O.N=C=Cc1cccs1   barrier 79 ± 1 kcal/mol; energy change +38 ± 1 kcal/mol
  Cc1cccs1.N#CC=O   barrier 101 ± 1 kcal/mol; energy change +17 ± 1 kcal/mol


From CS(=O)CC(=N)C(C)(C)C
  C[S+](O)/C=C(\[NH-])C(C)(C)C   barrier 47 ± 1 kcal/mol; energy change +20 ± 1 kcal/mol
  CC(C)(C)C#N.[CH2-][S+](C)O   barrier 50 ± 1 kcal/mol; energy change +32 ± 1 kcal/mol
  [CH2-][S+](O)CC(=N)C(C)(C)C   barrier 51 ± 1 kcal/mol; energy change +27 ± 1 kcal/mol
  [CH2-][S+]1CC(N)(C(C)(C)C)O1   barrier 57 ± 1 kcal/mol; energy change +24 ± 1 kcal/mol
  CS(=O)/C=C(\N)C(C)(C)C   barrier 59 ± 1 kcal/mol; energy change -2 ± 1 kcal/mol
  [CH2-][S+](C)OC(=N)C(C)(C)C   barrier 60 ± 1 kcal/mol; energy change +22 ± 1 kcal/mol
  CC(C)C.CS(=O)CC#N   barrier 102 ± 1 kcal/mol; energy change +10 ± 1 kcal/mol